Calculated reactions and barriers (gas phase, electronic energies; reactants and products apart; closed-shell steps only)

reactant: CC(N)O[C:4]#[CH:3].C[C:1](=O)[N:2](C)O
product: CC(N)O/[C:4]([C:1](C)=O)=[CH:3]/[N:2](C)O
bonds: broken C1–N2; formed C1–C4, N2–C3
barrier: 53.0 ± 0.9 kcal/mol
reaction energy: -33.4 ± 0.8 kcal/mol

reactant: CC(N)O[C:4]#[CH:3].CN(O)C([CH3:1])=[O:2]
product: CC(N)O/[CH:4]=[CH:3]/[O:2]C(N(C)O)=[CH2:1]
bonds: broken C1–H5; formed O2–C3, H5–C4
barrier: 55.3 ± 0.8 kcal/mol
reaction energy: -4.6 ± 0.8 kcal/mol

---

reactant: OC[C:4]#C[NH:3][O:2][CH3:1]
product: OC[CH:4]=C=[NH:3].[CH2:1]=[O:2]
bonds: broken C1–H5, O2–N3; formed C4–H5
barrier: 25.3 ± 0.5 kcal/mol
reaction energy: -39.5 ± 0.5 kcal/mol

reactant: CON[C:1]#C[CH2:2][OH:3]
product: CON[C:1](=C=[CH2:2])[OH:3]
bonds: broken C2–O3; formed C1–O3
barrier: 63.0 ± 0.5 kcal/mol
reaction energy: -8.6 ± 0.5 kcal/mol

reactant: C[O:1][NH:2]C#C[CH2:3]O
product: C[OH:1].O[CH:3]=C=C=[NH:2]
bonds: broken O1–N2, C3–H4; formed O1–H4
barrier: 64.6 ± 0.5 kcal/mol
reaction energy: -28.2 ± 0.5 kcal/mol

---

reactant: CCN([CH3:1])[NH:2][OH:3]
product: CC[N+](=[CH2:1])[NH-:2].[OH2:3]
bonds: broken C1–H4, N2–O3; formed O3–H4
barrier: 37.8 ± 0.4 kcal/mol
reaction energy: -5.3 ± 0.4 kcal/mol

reactant: CC[N:1](C)[NH:2][OH:3]
product: CC[NH:1]C.[NH:2]=[O:3]
bonds: broken N1–N2, O3–H4; formed N1–H4
barrier: 41.2 ± 0.4 kcal/mol
reaction energy: 17.4 ± 2.0 kcal/mol

reactant: CC[N:1]([CH3:2])[NH:3]O
product: CC[N:1]=[CH2:2].O[NH2:3]
bonds: broken N1–N3, C2–H4; formed N3–H4
barrier: 64.8 ± 2.0 kcal/mol
reaction energy: 3.7 ± 0.4 kcal/mol

---

reactant: N=[C:1]1[CH2:2][C:3]2=NCCC[CH:4]12
product: N=[C:1]=[CH:4]CCCN=[C:3]=[CH2:2]
bonds: broken C1–C2, C3–C4
barrier: 62.0 ± 0.6 kcal/mol
reaction energy: 27.6 ± 0.6 kcal/mol

reactant: N=C1C2CCC[N:2]=C2[CH2:1]1
product: N=C1C2CCC[NH:2]C2=[CH:1]1
bonds: broken C1–H3; formed N2–H3
barrier: 77.2 ± 0.6 kcal/mol
reaction energy: -0.8 ± 0.6 kcal/mol

reactant: C1CN=C2C(C1)[C:2](=[NH:1])[CH2:3]2
product: C1CN=C([CH3:3])C([C:2]#[N:1])C1
bonds: broken N1–H4, C2–C3; formed C3–H4
barrier: 78.5 ± 0.7 kcal/mol
reaction energy: -26.7 ± 0.6 kcal/mol

reactant: C1CN=C2CC(=[NH:1])[CH:2]2C1
product: C1CN=C2CC([NH2:1])=[C:2]2C1
bonds: broken C2–H3; formed N1–H3
barrier: 82.5 ± 0.7 kcal/mol
reaction energy: -2.3 ± 0.6 kcal/mol

reactant: N=C1CC2=NC[CH2:1][CH2:2][CH:3]12
product: N=C1CC(=NC[CH:1]=[CH2:2])[CH2:3]1
bonds: broken C1–H4, C2–C3; formed C3–H4
barrier: 88.0 ± 2.1 kcal/mol
reaction energy: 19.1 ± 0.6 kcal/mol

---

reactant: CC1=CC(C[OH:2])C(C=[CH2:1])=C[CH+]1
product: CC1=CC2C[OH+:2][CH2:1]C=C2C=C1
bonds: formed C1–O2
barrier: 12.8 ± 0.5 kcal/mol
reaction energy: 10.1 ± 0.5 kcal/mol

reactant: CC1=CC([CH2:2]O)C(C=[CH2:1])=C[CH+]1
product: CC1=CC([CH:2]=[OH+])/C(=C\[CH3:1])C=C1
bonds: broken C2–H3; formed C1–H3
barrier: 27.7 ± 0.4 kcal/mol
reaction energy: 3.3 ± 0.5 kcal/mol

---

reactant: C[CH:1](CCl)[CH2:2][CH2:3]C=[NH:4]
product: C(=[CH2:3])[NH2:4].C[C:1](CCl)=[CH2:2]
bonds: broken C1–H5, C2–C3; formed N4–H5
barrier: 54.7 ± 0.6 kcal/mol
reaction energy: 24.8 ± 0.6 kcal/mol

reactant: C[CH:1](CCC=N)[CH2:2][Cl:3]
product: C[C:1](CCC=N)=[CH2:2].[ClH:3]
bonds: broken C1–H4, C2–Cl3; formed Cl3–H4
barrier: 58.0 ± 0.6 kcal/mol
reaction energy: 17.5 ± 0.6 kcal/mol

reactant: C[CH:1](CCC=N)[CH2:2][Cl:3]
product: C[C:1](CCC=N)([CH3:2])[Cl:3]
bonds: broken C1–H4, C2–Cl3; formed C1–Cl3, C2–H4
barrier: 64.0 ± 0.6 kcal/mol
reaction energy: -3.2 ± 0.6 kcal/mol

reactant: CC(CCl)C[CH2:1]C=[NH:2]
product: CC(CCl)C/[CH:1]=C/[NH2:2]
bonds: broken C1–H3; formed N2–H3
barrier: 68.4 ± 0.6 kcal/mol
reaction energy: 1.4 ± 0.6 kcal/mol

reactant: ClCC(CC[CH:2]=[NH:3])[CH3:1]
product: ClC[C@H]1CC[C@@H:2]([NH2:3])[CH2:1]1
bonds: broken C1–H4; formed C1–C2, N3–H4
barrier: 89.2 ± 0.6 kcal/mol
reaction energy: -11.3 ± 0.6 kcal/mol

reactant: CC(CCl)C[CH2:1][CH:2]=[NH:3]
product: CC(CCl)C[CH3:1].[CH:2]#[N:3]
bonds: broken C1–C2, N3–H4; formed C1–H4
barrier: 102.3 ± 0.6 kcal/mol
reaction energy: 8.3 ± 0.6 kcal/mol